Computed reactions and their energies (electronic energies, gas phase; reactants and products apart; ±0.5 kcal/mol)

**BC(C)NC.C=CN=C=O**

| product | reaction energy (kcal/mol) | kind |
|---|---|---|
| CNC(C)BCCN=C=O | -33.1 | addition |
| BC(CC(=O)/N=C\C)NC | -13.6 | addition |

**CC(N)(F)C(=N)P**

| product | reaction energy (kcal/mol) | kind |
|---|---|---|
| C=C(N)C(=N)P.F | +18.3 | loss of hydrogen fluoride |
| CC(=N)C(=N)P.F | +15.1 | loss of hydrogen fluoride |
| CC(N)(F)C(N)=P | -5.3 | [1,3] hydrogen shift |
| CC(N)=C=N.FP | +26.1 |  |
| C=C(F)C(=N)P.N | +26.2 | loss of ammonia |

**CC(C)=C=CSS**

| product | reaction energy (kcal/mol) | kind |
|---|---|---|
| CC(C)=CC=S=S | -15.2 | [1,4] hydrogen shift |
| C#CC(C)(C)SS | +2.9 | [1,3] shift of a group |
| CC(C)=C(S)C=S | -14.8 | [1,3] shift of a group |

**C=C(C#N)C(=O)C(=O)Cl**

| product | reaction energy (kcal/mol) | kind |
|---|---|---|
| C=C(C#N)C(=O)Cl.[C-]#[O+] | -3.1 | loss of carbon monoxide |
| N#CC1=C(C(=O)Cl)OC1 | +19.9 | ring closure (ring of 4) |
| N#CC(=C=O)CC(=O)Cl | -4.3 | [1,3] shift of a group |
| N#CC1=CC1(O)C(=O)Cl | +31.0 |  |